Loss of hydrogen sulfide, calculated (gas phase, electronic energies; closed-shell steps only; machine-learned potential)

barrier in kJ/mol
C[C@@H](O)[C@@]1(S)CC[C@@H](F)O1 → C[C@@H](O)C1=CC[C@@H](F)O1.S: 259 ± 3
C/C(Cl)=C(/F)C(C)(O)S → CC(=O)/C(F)=C(\C)Cl.S: 174 ± 3
CNC1(S)CC1 → CN=C1CC1.S: 216 ± 2
C=C(Br)C(C)(S)NC → C=C(Br)/C(C)=N/C.S: 153 ± 2
FC[C@@H]1OC[C@@]1(S)CBr → FCC1OC=C1CBr.S: 313 ± 9
COC/C(C)=C(\Cl)CS → C=C(Cl)/C(C)=C\OC.S: 291 ± 3